Isomers, calculated energies in kJ/mol (gas phase, no zero-point energy; best shapes found; machine-learned potential, ±2 kJ/mol)

| isomer | energy |
|---|---|
| CC(=O)C(C)CC[SiH2]O | 0 |
| C[C@@H]1C[C@H](O)[SiH2]O[C@H]1C | 58 |
| C[C@@H]1C[C@@H]([SiH3])O[C@@]1(C)O | 176 |
| C[C@@H]1C[C@H](O)[SiH2][C@@]1(C)O | 196 |
| CC(=O)[C@H](C)C[C@H](O)[SiH3] | 201 |
| C/C(O)=C(\C)CC(O)[SiH3] | 251 |

| isomer | energy |
|---|---|
| C/C=C(\C=N)CC | 0 |
| C=C/C(=C/N)CC | 3 |
| C=C/C(=C\N)CC | 10 |
| CCC1=CCC1N | 59 |
| CC[C@]12CC[C@H]1N2 | 104 |
| CCC1=C[CH-]C1[NH3+] | 349 |